Computed activation energies (electronic energies, gas phase; relative to separate molecules; closed-shell steps only; from a machine-learned potential)

reactant: C=CC(C)OC(=O)CC
product: C=CC=C.CCC(=O)O
barrier: 50.4 ± 0.4 kcal/mol

reactant: C=CC(C)OC(=O)CC
product: C/C=C/COC(=O)CC
barrier: 66.9 ± 0.4 kcal/mol

reactant: C=CC(C)OC(=O)CC
product: CCC(=O)CCC(C)=O
barrier: 73.8 ± 0.4 kcal/mol

reactant: C=CC(C)OC(=O)CC
product: CCC1(O)CC=C(C)O1
barrier: 75.8 ± 0.4 kcal/mol

reactant: C=CC(C)OC(=O)CC
product: C=CC(C)O.CC=C=O
barrier: 79.9 ± 0.4 kcal/mol

reactant: C=CC(C)OC(=O)CC
product: C=C=CC.CCC(=O)O
barrier: 80.6 ± 0.4 kcal/mol

reactant: C=CC(C)OC(=O)CC
product: C=CC(=O)CC.CC=O
barrier: 82.7 ± 0.4 kcal/mol

reactant: CCC(=O)COCN
product: C=N.CCC(=O)CO
barrier: 56.7 ± 0.6 kcal/mol

reactant: CCC(=O)COCN
product: C=C(O)CC.NC=O
barrier: 58.8 ± 0.6 kcal/mol

reactant: CCC(=O)COCN
product: CC/C(O)=C\OCN
barrier: 72.0 ± 0.6 kcal/mol

reactant: CCC(=O)COCN
product: CC.O=C1COCN1
barrier: 77.2 ± 0.6 kcal/mol

reactant: CCC(=O)COCN
product: CC.NCOC=C=O
barrier: 83.2 ± 0.6 kcal/mol

reactant: C=C(OCCl)C(C)C=N
product: C#N.C/C=C(\C)OCCl
barrier: 43.4 ± 0.6 kcal/mol

reactant: C=C(OCCl)C(C)C=N
product: C#N.C=C(CC)OCCl
barrier: 101.6 ± 0.7 kcal/mol

reactant: C#CC(Cl)=C=O.C=C(C)P(C)F
product: C#C[C@@]1(Cl)C(=O)C[C@]1(C)P(C)F
barrier: 23.0 ± 2.2 kcal/mol

reactant: C#CC(Cl)=C=O.C=C(C)P(C)F
product: CP(F)C1(C)C=C=C(Cl)C(=O)C1
barrier: 23.6 ± 0.9 kcal/mol

reactant: C#CC(Cl)=C=O.C=C(C)P(C)F
product: C=C(C/C=C/C(Cl)=C=O)P(C)F
barrier: 26.6 ± 0.8 kcal/mol

reactant: C#CC(Cl)=C=O.C=C(C)P(C)F
product: CP(F)C1(C)CC=C=C(Cl)C1=O
barrier: 27.1 ± 0.8 kcal/mol